Partners for CN(C)C=N: lowest computed barriers found (gas phase, no zero-point energy; reactants and products apart; closed-shell steps only; ±0.02 eV)

barrier and reaction energy in eV
hydroxyborane → B=O.CN(C)CN   0.74   -0.23
hydrazine → CN(C)C(N)NN   1.97   -0.43
phosphaethene → CP/N=C\N(C)C   1.17   -1.19
methanol → COC(N)N(C)C   1.44   -0.39
trimethylphosphine → CN(C)C(N)CP(C)C   2.58   -0.30
vinyl alcohol → CN(C)C(N)CC=O   0.46   -0.71